Partners for N#CCC1CCC1: lowest calculated barriers found (gas phase, no zero-point energy; reactants and products apart; closed-shell steps only; ±0.6 kcal/mol)

| partner | products | barrier (kcal/mol) | reaction energy (kcal/mol) |
|---|---|---|---|
| diazomethane | C1CC(CC2=NN=NC2)C1 | 22.6 | -11.3 |
| methylborane | CB[C@@H]1CC[C@@H]1CC#N.[H][H] | 23.3 | 2.1 |
| pyrrole | C1=C[C@@H]2N[C@H]1N=C2CC1CCC1 | 40.2 | 24.5 |
| hydrogen cyanide | N=CN=C=CC1CCC1 | 46.0 | 19.2 |
| methanethiol | CSC(=N)CC1CCC1 | 49.2 | -9.1 |
| hydroxylamine | N=C(CC1CCC1)ON | 51.6 | -9.4 |